Calculated reaction energies (gas phase, electronic energies; machine-learned potential, ±0.6 kcal/mol)

Start: C=C(C)C(C)C(=C)C=S

| product | reaction energy (kcal/mol) |
|---|---|
| C=C=CSC/C(C)=C\C | 18.9 |